Calculated reaction energies (electronic energies, gas phase; products apart; ±0.6 kcal/mol)

product, reaction energy (kcal/mol)

Start: C/C(=N\O)C(=O)CS
CC1(NO)SCC1=O	12.3
C/C=N\O.O=C1CS1	30.7
CC1=NC(=O)CS1.O	-40.7  (loss of water)
CC(=N\O)/C(O)=C/S	3.8  ([1,3] hydrogen shift)
C=S.C[C]NO.[C-]#[O+]	77.5